Loss of carbon monoxide, calculated (gas phase, electronic energies; closed-shell steps only; from a machine-learned potential, ±0.6 kcal/mol)

(barrier; kcal/mol)
NC1=C(F)C(C=O)=NCC1 → NC1=C(F)[C]NCC1.[C-]#[O+]: 55.4
N/C(F)=C(/C#[O+])[BH-]1CN=NC1O → [C-]#[O+].[NH2+]=C(F)/C=[B-]1\CN=NC1O: 62.6
O=C1C[C@H](CCl)[C@@H]1O → CC(C=O)CCl.[C-]#[O+]: 72.3
CC(F)(F)C(=O)Cl → CC(F)(F)Cl.[C-]#[O+]: 76.0
O=C(F)CN1CC1P → FCN1CC1P.[C-]#[O+]: 90.1
C=C(F)C(C)(C=O)CC(=O)F → C=C(F)C(C)(C=O)CF.[C-]#[O+]: 97.2